Easiest reactions found, calculated (electronic energies, gas phase; relative to separate molecules; products apart, ions in contact; closed-shell steps only)

product, barrier, reaction energy (eV)

CN(C)CN=[N+]=[N-].O=CO
CN(C)CN1N=NOC1O	1.29 ± 0.03	0.54 ± 0.03
CN(C)CN1N=NC(O)O1	1.95 ± 0.03	1.25 ± 0.03
CN(C)C/N=[N+](/[NH-])OC=O	2.61 ± 0.03	2.26 ± 0.03
C#CCN=[N+]=[N-].C#[N+][O-]
[N-]=[N+]=NCc1cnoc1	0.58 ± 0.03	-3.46 ± 0.03
CC(=O)OCN=[N+]=[N-].c1ccoc1
CC(=O)OCN1N=N[C@H]2OC=C[C@H]21	1.18 ± 0.04	-0.59 ± 0.04
CC(=O)OCN1N=N[C@H]2C=CO[C@H]21	1.24 ± 0.04	-0.66 ± 0.04
[N-]=[N+]=NCc1ccncc1.c1ccoc1
C1=C[C@H]2[C@H](N=NN2Cc2ccncc2)O1	1.22 ± 0.05	-0.53 ± 0.05
C1=C[C@H]2[C@@H](O1)N2/N=N/Cc1ccncc1	1.52 ± 0.05	0.95 ± 0.05
CS(=O)CN=[N+]=[N-].c1ccoc1
CS(=O)CN1N=NC2C=COC21	1.07 ± 0.04	-0.70 ± 0.04
CS(=O)CN1N=NC2OC=CC21	1.14 ± 0.04	-0.51 ± 0.04
CS(=O)C/N=[N+]1/[N-]C2C=CC1O2	1.80 ± 0.04	1.12 ± 0.04
[CH2-][S+](CN=[N+]=[N-])OC1CC=CO1	2.92 ± 0.04	1.02 ± 0.04
CN=[N+]=[N-].NN
C/N=N/[N-][NH2+]N	1.05 ± 0.02	0.87 ± 0.02
CN[N+](=[N-])NN	2.16 ± 0.02	0.87 ± 0.02
C#CCN=[N+]=[N-].[N-]=[N+]=N
[N-]=[N+]=NCc1cnn[nH]1	0.86 ± 0.03	-2.83 ± 0.03
[N-]=[N+]=NCc1c[nH]nn1	0.88 ± 0.03	-2.89 ± 0.03
N#N.[N-]=[N+]=NCC1=CN1	1.70 ± 0.03	-1.26 ± 0.03
[N-]=[N+]=N.[N-]=[N+]=NCc1ccncc1
[N-]=N/N=N\[NH+]=N\Cc1ccncc1	2.75 ± 0.04	1.70 ± 0.04
N=[N+]=NCc1ccncc1.[N-]=[N+]=[N-]	2.98 ± 0.10	2.56 ± 0.10